Computed reactions and their energies (electronic energies, gas phase; machine-learned potential, ±0.6 kcal/mol)

# CC1=NCC=C(N)CO1

| product | reaction energy (kcal/mol) |
|---|---|
| C=C(N)C1CN1C(C)=O | 6 |
| C=C1NCC=C(N)CO1 | 9 |
| C[C@@H]1OCC(=N)[C@@H]2CN12 | 14 |